Calculated relative energies of isomers, kcal/mol (gas phase, electronic energies; best shapes found)

CSN1C(C#N)=CC=CC1F < CS/N=C(C#N)/C=C\C=C/F < CS/N=C(C#N)/C=C\C=C\F < CSN1[C@@]2(C#N)C=CC[C@@]12F
0.0, 19.4 ± 0.8, 20.2 ± 0.8, 25.8 ± 0.8

C=C1ONC(=O)C1C < CC1=C(ON)CC1=O < C=C1O[NH2+]C([O-])=C1C < C=C(ON)C(C)=C=O < C/C(ON)=C1\CC1=O
0.0, 21.2 ± 0.6, 25.8 ± 0.6, 25.9 ± 0.6, 49.5 ± 0.6

CC1(O)SCC=C1N < C[C@]12O[C@@]1(N)CCS2 < CC(=O)/C(N)=C\CS < C=C(O)/C(N)=C\CS
0.0, 9.3 ± 0.6, 10.0 ± 0.6, 20.1 ± 0.6

CC1CC(N)=C(C=N)C1=O < CC1CC(=N)/C(=C\N)C1=O < CC1C=C(N)/C(=C\N)C1=O < C[C@H]1C=C(N)[C@H](C=N)C1=O < CC(C)C(=O)C(=C=N)C=N
0.0, 2.3 ± 0.7, 13.3 ± 0.7, 20.8 ± 0.7, 41.0 ± 0.7

CC[C@H]1O[C@H](C)CC1=O < C=C1C[C@H](O)[C@H](CC)O1 < C=C(C)OC(C=O)CC < CC/C=C/OCC(C)=O
0.0, 10.8 ± 0.4, 19.5 ± 0.4, 21.9 ± 0.4

CCC1(C)C=C(C)S1 < C=C[C@H]1S[C@@]1(C)CC < C=C=CC(C)(S)CC
0.0, 1.1 ± 0.6, 17.9 ± 0.6